Calculated relative energies of isomers, kcal/mol (gas phase, electronic energies; best shapes found; ±0.7 kcal/mol)

| isomer | energy |
|---|---|
| C=C1N[C@H](C)[C@](C)(C=O)C1=O | 0.0 |
| C=C[C@]1(C)C(=O)C(=N)C[C@H]1O | 5.9 |
| C=CC1(C)COCC(=N)C1=O | 16.6 |
| C=CC(C)(C=O)C(=O)C(=C)N | 16.7 |

---

| isomer | energy |
|---|---|
| CC/C=C(/C#N)C(N)=O | 0.0 |
| N#CC1=CCCC1(N)O | 8.3 |
| N#C/C=C/CCC(=N)O | 12.9 |
| N#C[C@]12CCC[C@@]1(O)N2 | 22.5 |